Calculated reaction path (electronic energies, gas phase; machine-learned potential, ±4 kJ/mol)

CC(=O)C[C+](C)c1ccc(Cl)cc1 → CC(C)(CC#[O+])c1ccc(Cl)cc1 ([1,3] shift of a group)

Reactant (Å):
C 0.94 2.27 0.25
C 0.30 1.04 -0.25
C -1.08 1.24 -0.73
C 0.89 -0.24 -0.17
C 2.21 -0.41 0.33
C 2.77 -1.65 0.44
C 2.04 -2.77 0.04
Cl 2.73 -4.31 0.16
C 0.73 -2.65 -0.46
C 0.17 -1.40 -0.57
C -2.07 1.35 0.48
C -3.37 0.62 0.30
O -1.79 2.00 1.45
H 1.95 2.16 0.62
H 0.90 3.04 -0.52
H 0.28 2.63 1.06
H -1.42 0.47 -1.41
H -1.16 2.21 -1.23
H 2.79 0.45 0.64
H 3.78 -1.78 0.82
H 0.19 -3.53 -0.76
H -0.83 -1.32 -0.96
H -3.83 0.92 -0.64
H -4.03 0.83 1.13
H -3.17 -0.45 0.24

Transition state (Å), 226 kJ/mol above it:
C 0.61 2.02 0.70
C -0.21 0.94 0.05
C -1.25 1.52 -0.91
C 0.41 -0.34 -0.26
C 1.58 -0.73 0.41
C 2.20 -1.93 0.12
C 1.65 -2.77 -0.85
Cl 2.41 -4.26 -1.21
C 0.48 -2.42 -1.51
C -0.14 -1.22 -1.21
C -2.17 1.83 0.18
C -1.58 0.63 1.50
O -3.07 2.48 0.51
H 1.07 1.69 1.63
H 1.40 2.30 0.00
H 0.02 2.90 0.91
H -1.73 0.77 -1.54
H -0.93 2.36 -1.52
H 2.03 -0.09 1.16
H 3.11 -2.22 0.62
H 0.06 -3.09 -2.25
H -1.05 -0.98 -1.74
H -2.42 -0.03 1.32
H -1.76 1.36 2.29
H -0.77 -0.01 1.84

Product (Å), at +21 kJ/mol:
C 0.31 1.74 1.30
C -0.50 0.74 0.48
C -1.03 1.49 -0.81
C 0.32 -0.41 -0.07
C 1.71 -0.46 0.09
C 2.45 -1.52 -0.43
C 1.81 -2.53 -1.13
Cl 2.72 -3.83 -1.77
C 0.43 -2.50 -1.30
C -0.30 -1.44 -0.77
C -1.83 2.62 -0.43
C -1.69 0.25 1.30
O -2.44 3.48 -0.07
H 0.77 1.23 2.15
H 1.10 2.21 0.72
H -0.33 2.52 1.71
H -1.67 0.84 -1.42
H -0.21 1.87 -1.42
H 2.24 0.31 0.63
H 3.52 -1.55 -0.29
H -0.07 -3.29 -1.84
H -1.38 -1.45 -0.91
H -2.35 -0.41 0.73
H -2.29 1.09 1.68
H -1.33 -0.31 2.16

Changing bonds at start, saddle and product (Å; atoms numbered as listed): C11–C12 1.50, 1.88, 2.94; C2–C12 3.73, 2.02, 1.53